Computed reactions and their energies (gas phase, electronic energies; products apart; from a machine-learned potential, ±0.6 kcal/mol)

reactant: C[C:4]#C[CH2:3][S:2][CH2:1]CCl
product: C[CH:4]=C=[CH2:3].ClC[CH:1]=[S:2]
bonds: broken C1–H5, S2–C3; formed C4–H5
reaction energy: 26.1 kcal/mol

reactant: C[C:3]#C[CH2:2][S:1]CCCl
product: C[C:3](=C=[CH2:2])[S:1]CCCl
bonds: broken S1–C2; formed S1–C3
reaction energy: -1.5 kcal/mol

reactant: C(#[C:3]CSC[CH2:1][Cl:2])[CH3:4]
product: C(=[C:3]1CSC[CH2:1]1)=[CH2:4].[ClH:2]
bonds: broken C1–Cl2, C4–H5; formed C1–C3, Cl2–H5
reaction energy: 1.4 kcal/mol

reactant: CC#CC[S:2][CH2:1][CH2:3]Cl
product: CC#CC[SH:2].Cl[CH:3]=[CH2:1]
bonds: broken C1–S2, C3–H4; formed S2–H4
reaction energy: 26.0 kcal/mol